Computed reactions and their energies (electronic energies, gas phase; relative to separate molecules; closed-shell steps only; ±0.015 eV)

# O=C=O.[N-]=[N+]=N

| product | reaction energy (eV) |
|---|---|
| O=c1[nH]nno1 | 0.95 |
| [N-]=[N+]=NC(=O)O | 0.24 |
| O=c1nn[nH]o1 | 1.88 |
| [N-]=[N+]=NOC=O | 2.77 |

---

# Br.O=C=O

| product | reaction energy (eV) |
|---|---|
| O=C(O)Br | 0.59 |

---

# Cl.O=C=O

| product | reaction energy (eV) |
|---|---|
| O=C(O)Cl | 0.62 |

---

# F.O=C=O

| product | reaction energy (eV) |
|---|---|
| O=C(O)F | 0.46 |

---

# O=C=O.S

| product | reaction energy (eV) |
|---|---|
| O=C(O)S | 0.34 |
| O=COS | 1.59 |

---

# NO.O=C=O

| product | reaction energy (eV) |
|---|---|
| O=C(O)NO | 0.08 |
| NOC(=O)O | 0.12 |

---

# CS.O=C=O

| product | reaction energy (eV) |
|---|---|
| CSC(=O)O | 0.14 |
| O=C(O)CS | 0.30 |
| COC(=O)S | 0.61 |
| CSOC=O | 1.33 |

---

# COO.O=C=O

| product | reaction energy (eV) |
|---|---|
| COOC(=O)O | 0.17 |

---

# BC.O=C=O

| product | reaction energy (eV) |
|---|---|
| CBOC=O | -1.14 |
| BCC(=O)O | 0.22 |

---

# O=C=O.O=COO

| product | reaction energy (eV) |
|---|---|
| O=COOC(=O)O | 0.39 |
| O=C1OOC(O)O1 | 0.58 |
| O=C1OC(OO)O1 | 1.16 |

---

# O=C=O.Oc1ccccc1

| product | reaction energy (eV) |
|---|---|
| O=C(O)C1C=CC=CC1=O | 1.04 |
| O=C(O)Oc1ccccc1 | 0.29 |
| O=C1O[C@H]2C=C[C@]1(O)C=C2 | 2.00 |
| O=C1O[C@@H]2C=C[C@H]1C=C2O | 2.03 |
| O=COC1C=CC=CC1=O | 1.80 |

---

# C=P.O=C=O

| product | reaction energy (eV) |
|---|---|
| O=C1CPO1 | -0.23 |
| O=C1OCP1 | 0.51 |
| C=POC=O | 0.02 |
| C=PC(=O)O | 0.25 |
| O=C(O)C=P | 0.17 |